Isomers by computed energy, kJ/mol (electronic energies, gas phase; best shapes found; machine-learned potential)

C/C=C/C(C)(C)CC(=O)S < C/C=C1\OC(S)CC1(C)C < CCC(=O)C(C)(C)CC=S < C/C=C(\OC=S)C(C)(C)C < C/C=C(\O)C(C)(C)/C=C\S < C/C=C(\O)C(C)(C)CC=S
0, 18 ± 3, 19 ± 3, 60 ± 3, 68 ± 3, 69 ± 3

---

C[Si](C)(C)[PH](=O)CN=O < C[Si](C)(C)PC[N+](=O)[O-] < C[Si](C)(C)PCON=O < C=[N+]([O-])OP[Si](C)(C)C < C[Si](C)(C)O[N+]1([O-])CP1
0, 90 ± 3, 103 ± 3, 142 ± 3, 154 ± 3

---

C[C@H](F)[C@H]1CC=CO1 < C/C(F)=C/CCC=O < CC(F)C/C=C\C=O < CC(F)/C=C\CC=O < C/C(F)=C/C/C=C\O
0, 3 ± 2, 6 ± 2, 20 ± 2, 37 ± 2

---

CC(C=N)C(C)(O)O < CCC(O)(O)CC=N < C[C@H]1[C@@H](N)CC1(O)O
0, 13 ± 2, 38 ± 2

---

COCPCc1cccs1 < COCP1CC12C=CCS2 < C=C=CC(=S)CPCOC < COCPC=C=C/C=C\S
0, 78 ± 3, 186 ± 3, 195 ± 3

---

CC(=O)PC[Si](C)(C)O < C[Si](C)(C)CPC(=O)O < C[Si](C)(C)OC1(O)CP1 < C[Si]1(C)CPC(O)(O)C1
0, 80 ± 3, 107 ± 3, 115 ± 3

---

CC(=O)CP1CCCC1 < C=CCCPCC(C)=O < C=CCCP1CC1(C)O
0, 98 ± 3, 161 ± 3

---

CC1=NNC=C2CNSC21 < Cc1cc(CN[S-])cn[nH+]1 < CC1=CC2(CN=N1)CNS2 < CC1=NN2CC(=C1)CNS2 < CC1=CC2=CNSN(C2)N1 < C=C1/C=C(C)\N=N\SNC1 < CC1=[N+]=NCC(CN[S-])=C1
0, 84 ± 9, 133 ± 3, 151 ± 3, 165 ± 3, 177 ± 3, 192 ± 9

---

C/C=C1/C(=O)CC(C)=NP1N < C=CC1C(=O)CC(C)=NP1N < C/C=C\C(=O)C/C(C)=N\P=N < C=CC(P=N)C(=O)CC(C)=N
0, 15 ± 3, 104 ± 3, 137 ± 3

---

C/N=C(\C)c1cn[nH]c1C < C/N=C(\C)c1c[nH]nc1C < C/N=C(\C)C(=C=N)C(C)=N < C/N=C(\C)C1=CN=NC1C
0, 3 ± 3, 106 ± 3, 115 ± 3